Substituent effects on [R]C=C=O with hydrogen chloride (addition), computed (electronic energies, gas phase; relative to separate molecules; lowest routes found; from a machine-learned potential)

R = difluoromethyl: Cl.O=C=CC(F)F → O/C(Cl)=C\C(F)F

| R | barrier (kcal/mol) | reaction energy (kcal/mol) |
|---|---|---|
| hydroxy | 35.0 ± 0.3 | -22.9 ± 0.3 |
| trifluoromethoxy | 35.1 ± 0.6 | -19.6 ± 0.6 |
| benzyl | 38.4 ± 0.8 | -10.6 ± 0.8 |
| dimethylphosphino | 38.7 ± 0.5 | -7.6 ± 0.5 |
| methylthio | 39.3 ± 0.4 | -8.0 ± 0.4 |
| 2-thienyl | 39.3 ± 0.6 | -12.4 ± 0.6 |
| 4-chlorophenyl | 40.1 ± 0.8 | -10.2 ± 0.8 |
| 2-hydroxyethyl | 40.3 ± 0.5 | -9.1 ± 0.5 |
| H | 40.8 ± 0.3 | -7.7 ± 0.3 |
| difluoromethyl | 41.3 ± 0.5 | -9.6 ± 0.5 |
| nitro | 42.2 ± 0.5 | -18.7 ± 0.5 |
| trifluoromethyl | 42.3 ± 0.6 | -9.7 ± 0.6 |